Isomers by computed energy, eV (gas phase, no zero-point energy; best shapes found; machine-learned potential, ±0.02 eV)

| isomer | energy |
|---|---|
| C/N=N/CC(C)O | 0.00 |
| C=NNCC(C)O | 0.05 |
| CN/N=C\C(C)O | 0.09 |